Computed reactions and their energies (electronic energies, gas phase; products apart; closed-shell steps only; ±0.4 kcal/mol)

Start: CC(C)(Cl)CC(C)(Br)CSN
* Br.C/C(=C/SN)CC(C)(C)Cl, ΔE 14.9 kcal/mol  (loss of hydrogen bromide)
* Br.C/C(=C/C(C)(C)Cl)CSN, ΔE 19.5 kcal/mol  (loss of hydrogen bromide)
* C=C(C)CC(C)(Br)CSN.Cl, ΔE 17.5 kcal/mol  (loss of hydrogen chloride)
* CC(C)(CCl)C(C)(Br)CSN, ΔE 3.4 kcal/mol

---

Start: C[SiH2]OCC#N
* C=C=N.C[SiH]=O, ΔE 42.8 kcal/mol
* C[SiH]1N=CCO1, ΔE -21.6 kcal/mol
* C=[SiH2].N#CCO, ΔE 75.0 kcal/mol
* N=C1CO[SiH2]C1, ΔE 0.8 kcal/mol
* CC#[N+][SiH](C)[O-], ΔE -1.2 kcal/mol